Calculated reactions (gas phase, no zero-point energy; relative to separate molecules; machine-learned potential, ±0.5 kcal/mol)

N#CCF.O=CO
- N=C(CF)OC=O: Ea = 21.6 kcal/mol  (addition)
- OC(O)N=C=CF: Ea = 50.3 kcal/mol  (addition)
- O=C/N=C(\O)CF: Ea = 59.1 kcal/mol
- O=CO/N=C/CF: Ea = 68.8 kcal/mol  (addition)
- N#CCOC(O)F: Ea = 73.0 kcal/mol
- OC(F)OC1=NC1: Ea = 79.6 kcal/mol
N#CCCl.O=CO
- N=C(CCl)OC=O: Ea = 21.9 kcal/mol  (addition)
- OC(O)N=C=CCl: Ea = 46.7 kcal/mol  (addition)
- O=C/N=C(\O)CCl: Ea = 59.1 kcal/mol
- N#CC(Cl)C(O)O: Ea = 66.8 kcal/mol  (addition)
N#CCC#N.O=CO
- N#CCC(=N)OC=O: Ea = 21.1 kcal/mol  (addition)
- N#CC=C=NC(O)O: Ea = 40.4 kcal/mol  (addition)
- N#CC/C(O)=N/C=O: Ea = 57.2 kcal/mol
N#Cc1cccs1.O=CO
- N=C(OC=O)c1cccs1: Ea = 22.6 kcal/mol  (addition)
- N#C[C@H]1SC=C[C@@H]1OC=O: Ea = 45.4 kcal/mol  (addition)
- N#CC1=CC(OC=O)CS1: Ea = 45.6 kcal/mol  (addition)
- N#CC1(OC=O)CC=CS1: Ea = 51.1 kcal/mol  (addition)
- O[C@H]1N=C=C2SC=C[C@H]2O1: Ea = 70.4 kcal/mol  ([4+2] cycloaddition)